Loss of carbon monoxide: 6 computed examples (gas phase, no zero-point energy; products apart; closed-shell steps only; machine-learned potential, ±0.03 eV)

(barrier, reaction energy; eV)
C=CC(=N)C(=C=O)C=O → C=CC(N)=C=C=O.[C-]#[O+]: 1.58, 0.46
CCN(CO)C(=O)[SiH3] → CCNCO[SiH3].[C-]#[O+]: 2.22, -0.26
CC(C)(SC=O)C(=O)O → CC(C)(S)C(=O)O.[C-]#[O+]: 2.61, 0.18
O=COPCF → OPCF.[C-]#[O+]: 2.81, 0.26
CC(=C=C(C)N(C)C=O)CS → CNC(C)=C=C(C)CS.[C-]#[O+]: 3.57, 0.64
CC[C@@H](C)[C@@](C)(F)C(=O)O → CC[C@@H](C)[C@](C)(O)F.[C-]#[O+]: 4.51, 0.55